Easiest reactions found, calculated (gas phase, electronic energies; reactants and products apart)

reaction, reaction energy, barrier (kcal/mol)
C#CC/C(C=O)=C/C=C -> C#CCC(=C=O)/C=C\C | 5.3 ± 0.4 | 36.5 ± 0.4
C#CC/C(C=O)=C/C=C -> O=CC12C=CCC=C1C2 | -2.5 ± 0.4 | 44.1 ± 0.4
C#CC/C(C=O)=C/C=C -> C#CCC1C=CCC1=O | -17.0 ± 0.4 | 50.8 ± 0.4
C#CC/C(C=O)=C/C=C -> C#CCC1=CO[C@@H]2C[C@H]12 | 12.2 ± 0.4 | 58.4 ± 2.0
C#CC/C(C=O)=C/C=C -> C=C/C=C1/C=C=COC1 | 28.9 ± 0.4 | 83.2 ± 0.4
C=CC(P)CBr.O=C[SiH]1NN1 -> O=C[Si]1(CCC(P)CBr)NN1 | -34.4 ± 0.8 | 30.0 ± 0.8
C=CC(P)CBr.O=C[SiH]1NN1 -> C=CC(CBr)POC[SiH]1NN1 | -26.1 ± 0.8 | 59.9 ± 0.8
C=CC(P)CBr.O=C[SiH]1NN1 -> O=C(CCC(P)CBr)[SiH]1NN1 | -32.4 ± 0.8 | 80.7 ± 0.8
CCCN1CC(S)=N1 -> C=C(S)/N=N/CCC | -9.7 ± 0.6 | 30.9 ± 0.6
CCCN1CC(S)=N1 -> C=NCCC.N#CS | -14.0 ± 0.6 | 38.5 ± 2.1
CCCN1CC(S)=N1 -> CCCN1CC(=S)N1 | -6.9 ± 0.6 | 39.6 ± 0.6
CCCN1CC(S)=N1 -> C=CC.SC1CN=N1 | 24.4 ± 0.6 | 59.7 ± 0.6